Isomers, calculated energies in kJ/mol (gas phase, electronic energies; best shapes found)

C=C(Cl)C(CC(N)=O)OC < CO[C@@H]1CC(=N)OC[C@H]1Cl < C=C(N)OCC(C)(Cl)C=O < C=C(N)OC/C(Cl)=C/OC
0, 28 ± 3, 57 ± 3, 147 ± 3

C/N=C(/CF)NC=O < C/N=C(/CF)C1NO1 < CN/C(=C/F)C1NO1
0, 282 ± 2, 283 ± 2

CC(=S)C(=O)Br < C=C(Br)C(=O)S < CC(=O)C(=S)Br < C=C(Br)C(O)=S < CC1(Br)SC1=O
0, 5 ± 2, 15 ± 2, 17 ± 2, 29 ± 2

CC[C@@H]1N=CCC[C@H]1S < CC/C=N/C=C\CCS < CC/C=N/CC/C=C\S < CC/C=N\CCCC=S
0, 72 ± 3, 82 ± 3, 100 ± 3

COP(C)(=O)OCCC(=O)O < C=P(O)(OC)OCCC(=O)O < CP1(O)(OCCC(=O)O)CO1
0, 162 ± 3, 205 ± 3

COP(=O)(CC(F)F)OC < COP(O)(=CC(F)F)OC < COP1(O)(CC(F)F)CO1 < COP1(O)(OC)CC1(F)F
0, 149 ± 3, 204 ± 3, 274 ± 3

CCOC1=CCC=C1 < C=CC1OCCC1=C < C#CC(C=C)OCC
0, 42 ± 1, 178 ± 1

COC1C=CCC(=N)C1(C)C < COC1=C[C@@H]2C[C@]2(N)C1(C)C < CO[C@@]12C=CC[C@]1(N)C2(C)C < CO/C(=C/C1CC1=N)C(C)C
0, 43 ± 3, 73 ± 3, 161 ± 3

CC1CCCP1CO < C[C@@H]1C[C@H](C)P1CO < C=CP(CO)C(C)C < CC(C)P1COC1C
0, 65 ± 2, 79 ± 2, 92 ± 2

CC1(C)C[C@@H](N)C[Si@@H]1P < CC1(C)CC(C)(N)P[SiH2]1 < CC(=N)CC(C)(C)[SiH2]P < C=C(N)CC(C)(C)[SiH2]P < CC1(C)C[C@@](C)(N)[Si@H]1P
0, 17 ± 3, 61 ± 3, 73 ± 3, 76 ± 3